Calculated reaction energies (electronic energies, gas phase; relative to the pair in contact; products in contact; from a machine-learned potential, ±0.02 eV)

C=[O+]C.F[SiH2]Cl
* C[O+](CCl)[SiH2]F, energy change -0.03 eV
* C[O+](CF)[SiH2]Cl, energy change +0.44 eV
* C.C=[O+][SiH](F)Cl, energy change -1.26 eV
* C/[O+]=C/[SiH](F)Cl.[H][H], energy change +0.63 eV

C=[O+]C.FC(F)(F)O[SiH2]Cl
* COCF.FC(F)=[O+][SiH2]Cl, energy change +0.47 eV  (halogen transfer)
* C[O+](COC(F)(F)F)[SiH2]Cl, energy change -0.04 eV
* C=O.CF.FC(F)=[O+][SiH2]Cl, energy change +1.00 eV  (loss of fluoromethane)
* C=O.C[O+]([SiH2]Cl)C(F)(F)F, energy change +0.71 eV  (substitution at carbon)

C=[O+]C.OCC[SiH2]Cl
* C=O.C[OH+]CC[SiH2]Cl, energy change -0.55 eV  (substitution at carbon)